Lowest calculated barriers found (gas phase, no zero-point energy; relative to separate molecules; ±4 kJ/mol)

From CS/C(S)=C/Cl.OCC1C=C1S

| product | barrier (kJ/mol) | reaction energy (kJ/mol) | kind |
|---|---|---|---|
| CSC(=S)[C@H](Cl)[C@@]1(S)C[C@H]1CO | 73 | -221 | addition |